Easiest computed reactions found for C#CC/C=C/C, by partner (gas phase, electronic energies; relative to separate molecules; machine-learned potential)

| partner | products | barrier (kJ/mol) | reaction energy (kJ/mol) |
|---|---|---|---|
| methylborane | CB/C=C/C/C=C/C | -12 ± 2 | -214 ± 2 |
| hydrazoic acid | C#CC[C@@H]1N=NN[C@H]1C | 86 ± 3 | -113 ± 3 |
| hydrogen bromide | C=C1C[C@@H]1[C@@H](C)Br | 122 ± 2 | -74 ± 2 |
| methyl vinyl ether | C/C=C/C=C=CC(C)OC | 150 ± 2 | -120 ± 2 |
| hydrogen sulfide | C#CCCC(C)S | 198 ± 2 | -87 ± 2 |
| water | C=C(O)C/C=C/C | 219 ± 1 | -128 ± 1 |